Isomers, calculated energies in kJ/mol (gas phase, no zero-point energy; best shapes found)

| isomer | energy |
|---|---|
| C[C@]1(CCl)C[C@H](F)N1C#N | 0 |
| C/C(=C/Cl)CC(F)N=C=N | 3 ± 3 |
| C/C(=C\Cl)CC(F)N=C=N | 6 ± 3 |
| C=C(CCl)CC(F)N=C=N | 12 ± 3 |
| C[C@]1(CCl)C[C@H](F)N=C=N1 | 88 ± 3 |

| isomer | energy |
|---|---|
| ClC1(Cl)OCN=C1SBr | 0 |
| ClC1(Cl)OCN=C(Br)S1 | 18 ± 3 |
| Cl[C-]1OCN=C(Br)[S+]1Cl | 165 ± 3 |

| isomer | energy |
|---|---|
| CNC(C)=O | 0 |
| C/N=C(\C)O | 55 ± 1 |
| COC(C)=N | 67 ± 1 |
| C=C(O)NC | 101 ± 1 |

| isomer | energy |
|---|---|
| O=C(CC(F)(F)F)NCC(F)F | 0 |
| O/C(CC(F)(F)F)=N/CC(F)F | 57 ± 4 |
| N=C(CC(F)(F)F)OCC(F)F | 78 ± 4 |
| O/C(=C\C(F)(F)F)NCC(F)F | 90 ± 4 |
| O/C(=C/C(F)(F)F)NCC(F)F | 100 ± 4 |

| isomer | energy |
|---|---|
| C=C1CCC(C)C1=C=O | 0 |
| CC1CCC2=C1C(=O)C2 | 43 ± 2 |
| C=CCCC(=C)C=C=O | 77 ± 2 |
| C[C@H]1C(=C=O)[C@]2(C)C[C@H]12 | 134 ± 2 |
| C=CCCC(=C)C#CO | 207 ± 2 |

| isomer | energy |
|---|---|
| NC(=S)CNC=O | 0 |
| NC1NCC(=S)O1 | 75 ± 2 |
| N=CNCC(O)=S | 82 ± 2 |
| N/C=[NH+]/CC([O-])=S | 129 ± 2 |
| NC1NC=C(S)O1 | 132 ± 2 |

| isomer | energy |
|---|---|
| CNC(=O)CP(C)C | 0 |
| C/N=C(/O)CP(C)C | 58 ± 2 |
| COC(=N)CP(C)C | 70 ± 2 |
| C=C(NC)OP(C)C | 73 ± 2 |
| CN/C(O)=C\P(C)C | 89 ± 2 |
| C[NH2+]/C([O-])=C\P(C)C | 142 ± 2 |

| isomer | energy |
|---|---|
| CCC(C)CSC=O | 0 |
| CCCC(C)SC=O | 1 ± 2 |
| C[C@H](C=O)[C@H](C)CS | 29 ± 2 |

| isomer | energy |
|---|---|
| CSCNC(=O)CCCO | 0 |
| CSC/N=C(/O)CCCO | 56 ± 3 |
| CSCN/C(O)=C/CCO | 103 ± 3 |

| isomer | energy |
|---|---|
| C=C/C(=C/OC)CNC | 0 |
| CN/C=C\[C@H]1C[C@H]1OC | 35 ± 3 |
| CNCC1=CCC1OC | 43 ± 3 |